Retro-[2+2] cycloaddition, calculated reaction energy and barrier (electronic energies, gas phase; products apart; closed-shell steps only; machine-learned potential)

(reaction energy, barrier; kcal/mol)
C=C(Cl)C1COO1 → C=C(Cl)C=O.C=O: -54 ± 1, 25 ± 2
C=C=C1OC(N)P1OC → C=C=C=O.CO/P=C/N: 20 ± 1, 34 ± 1
C=C=C1OC(N)P1OC → C=C=C=POC.NC=O: -3 ± 1, 38 ± 1
CC(O)(Br)N1CCN1 → C=N.C=NC(C)(O)Br: -1 ± 1, 49 ± 2
C[C@]1(Br)CO[C@H]1N → C=C(C)Br.NC=O: -6 ± 1, 53 ± 1
C/C(O)=C1\C(C)C(=O)N1C → CC=C=C(C)O.CN=C=O: 29 ± 1, 61 ± 1
C=C1CSC1CN → C=C=CCN.C=S: 42 ± 1, 62 ± 1
C=C1CSC1CN → C=C=C.NCC=S: 38 ± 1, 65 ± 1
N[C@H]1C[C@@H]2CO[C@@H]21 → C=O.NC1C=CC1: 14 ± 1, 65 ± 2
C=C1C[C@](C)(CF)[C@H]1F → C=C(C)CF.C=C=CF: 40 ± 1, 65 ± 1
O=C(CO)C(O)C1CCC1 → C=C.C=CC(O)C(=O)CO: 24 ± 1, 69 ± 2
CC1(C)OC/C1=C/Cl → C=C=CCl.CC(C)=O: 16 ± 1, 76 ± 1